[1,3] shift of a group: 7 computed examples (gas phase, electronic energies; closed-shell steps only)

barrier, reaction energy in kJ/mol
O=C=NC1(F)CON1 | O=C1N=C(F)CON1 | 145 ± 2 | -67 ± 2
FC1=C2C(=S)COC12 | FC12C=C1C(=S)CO2 | 173 ± 2 | -25 ± 2
C=C(OC(N)=O)OC(=O)Cl | NC(=O)OC(=O)CC(=O)Cl | 202 ± 3 | -91 ± 3
ONC1=C(F)OC(F)C1 | O=C(F)[C@@]1(NO)C[C@H]1F | 209 ± 3 | -9 ± 3
ONC1=C(F)OC(F)C1 | O=C(F)[C@@]1(NO)C[C@@H]1F | 213 ± 9 | -9 ± 3
C=C(C#[N+][BH-]1CN=NC1O)CO | C=NN1[BH-]([N+]#CC(=C)CO)C1O | 243 ± 9 | 71 ± 4
CC(=C=CN)OC1CCO1 | CC(=O)/C(=C/N)C1CCO1 | 251 ± 3 | -152 ± 3